Isomers by computed energy, kcal/mol (gas phase, no zero-point energy; best shapes found; ±0.6 kcal/mol)

| isomer | energy |
|---|---|
| BCc1ccccc1 | 0.0 |
| BC1C=CC(=C)C=C1 | 27.7 |
| BC1C=CC=CC1=C | 29.0 |
| B1CC12C=CC=CC2 | 46.3 |
| BCC1=C=CC=CC1 | 75.4 |